Computed reactions and their energies (gas phase, electronic energies; relative to separate molecules; ±0.9 kcal/mol)

# C=CC(=C)OC.COC(=O)/C=C/N
1. C=C[C@H](C[C@@H](C=N)C(=O)OC)OC; ΔE = -10.5 kcal/mol
2. C=C=C(CC(O)(/C=C/N)OC)OC; ΔE = 27.3 kcal/mol